Calculated relative energies of isomers, eV (electronic energies, gas phase; best shapes found; ±0.03 eV)

isomer,energy
NCCNC1SCNS1,0.00
NCC/N=C\SNCS,0.52
NCC/N=C/SNCS,0.55

---

isomer,energy
C=NC/C(SC)=C(\C)O,0.00
CSC1(C(C)=O)CNC1,0.03
CS[C@]12CNC[C@@]1(O)C2,0.20
C=C(O)C1(SC)CNC1,0.49

---

isomer,energy
CC/C=C(/N)CN(C)O,0.00
C=C(N)C(CC)ONC,0.12
CCCC(=[NH2+])CN(C)[O-],1.23

---

isomer,energy
C/C=C/C(N)=C/F,0.00
C/C=C(N)\C=C/F,0.12
C[C@H]1C[C@H](F)C1=N,0.20
C[C@H]1[C@H]2[C@H](F)[C@]21N,1.39
C/C=C\C(F)[C]N,1.49